Loss of methanethiol, calculated reaction energy (electronic energies, gas phase; products apart; closed-shell steps only; machine-learned potential, ±0.7 kcal/mol)

(reaction energy; kcal/mol)
CSC(O)(S)C(N)=C=O → CS.NC(=C=O)C(=O)S: -1.8
CSC(O)(S)C(N)=C=O → CS.NC(=C=O)C(O)=S: -2.5
CCCCCCCCSC → C=CCCCCCC.CS: 23.1
CSCC(C(C)=N)=C(C)C → C=C(C)C(=C)C(C)=N.CS: 23.9
B[C@H](C)[C@](N)(/C=C/N)CS → BC(C)C(=N)/C=C/N.CS: 11.7
CCC(N)(S)SC → CCC(N)=S.CS: 4.1